Calculated reaction energies (gas phase, electronic energies; relative to separate molecules; closed-shell steps only; machine-learned potential, ±2 kJ/mol)

C1[C@@H]2[C@H]1[C@H]2[N:3]=[CH2:2].O=C(C[OH:1])OCl>>O=C(C[O:1][N:3]([C@H]1[C@@H]2C[C@@H]21)[CH3:2])OCl
broken O1–H4; formed O1–N3, H4–C2
energy change 73 kJ/mol

C=[C:1]=C(Cl)B(C)N[CH3:2]>>C=[CH:1]/C(Cl)=[B-](/C)[NH+]=[CH2:2]
broken C2–H3; formed C1–H3
energy change 86 kJ/mol

CNB(C)[C:3](=[C:2]=[CH2:1])[Cl:4]>>CNB(C)[C:3]1=[C:2]([Cl:4])[CH2:1]1
broken C3–Cl4; formed C1–C3, C2–Cl4
energy change 79 kJ/mol

CB(C(Cl)=[C:2]=[CH2:1])[NH:3]C>>CB1C(Cl)=[CH:2][CH2:1][N:3]1C
broken N3–H4; formed C1–N3, C2–H4
energy change -101 kJ/mol

C=C[C@H](C)[C@@](C)([NH2:1])[SH:2]>>C=C[C@H](C)[C@@](C)([NH3+:1])[S-:2]
broken S2–H3; formed N1–H3
energy change 78 kJ/mol